Computed reactions, easiest found (gas phase, electronic energies; reactants and products apart; closed-shell steps only)

Reactant: O=C(O)CB(O)O
Product: C=C(O)OB(O)O
Reaction energy: 13 ± 2 kJ/mol
Barrier: 146 ± 2 kJ/mol

Reactant: O=C(O)CB(O)O
Product: C=C=O.OB(O)O
Reaction energy: 97 ± 2 kJ/mol
Barrier: 165 ± 2 kJ/mol

Reactant: O=C(O)CB(O)O
Product: OB1CC(O)(O)O1
Reaction energy: 132 ± 2 kJ/mol
Barrier: 232 ± 2 kJ/mol

Reactant: O=C(O)CB(O)O
Product: OB(O)C=C(O)O
Reaction energy: 66 ± 2 kJ/mol
Barrier: 282 ± 2 kJ/mol

Reactant: O=C(O)CB(O)O
Product: CC(=O)O.O=BO
Reaction energy: 113 ± 2 kJ/mol
Barrier: 282 ± 2 kJ/mol

Reactant: O=C(O)CB(O)O
Product: CB(O)O.O=C=O
Reaction energy: -9 ± 2 kJ/mol
Barrier: 303 ± 2 kJ/mol

Reactant: O=C(O)CB(O)O
Product: O.O=C=CB(O)O
Reaction energy: 117 ± 2 kJ/mol
Barrier: 305 ± 2 kJ/mol

---

Reactant: O=C(O)Cc1ccccc1
Product: C=C1C=CC=CC1.O=C=O
Reaction energy: 109 ± 2 kJ/mol
Barrier: 233 ± 2 kJ/mol

Reactant: O=C(O)Cc1ccccc1
Product: OC(O)=Cc1ccccc1
Reaction energy: 90 ± 2 kJ/mol
Barrier: 295 ± 2 kJ/mol

Reactant: O=C(O)Cc1ccccc1
Product: Cc1ccccc1.O=C=O
Reaction energy: -26 ± 2 kJ/mol
Barrier: 312 ± 2 kJ/mol

Reactant: O=C(O)Cc1ccccc1
Product: O.O=C=Cc1ccccc1
Reaction energy: 143 ± 2 kJ/mol
Barrier: 313 ± 2 kJ/mol

Reactant: O=C(O)Cc1ccccc1
Product: O=C1CC2=CC=CCC2O1
Reaction energy: 110 ± 2 kJ/mol
Barrier: 341 ± 2 kJ/mol

Reactant: O=C(O)Cc1ccccc1
Product: O=C1C[C@@H]2C=CC=C[C@H]2O1
Reaction energy: 136 ± 2 kJ/mol
Barrier: 356 ± 2 kJ/mol

Reactant: O=C(O)Cc1ccccc1
Product: O[C@@H]1C=C2C=CC=C[C@@H]2O1
Reaction energy: 208 ± 2 kJ/mol
Barrier: 379 ± 2 kJ/mol

Reactant: O=C(O)Cc1ccccc1
Product: OC1=C[C@@H]2C=CC=C[C@H]2O1
Reaction energy: 249 ± 2 kJ/mol
Barrier: 419 ± 2 kJ/mol

Reactant: O=C(O)Cc1ccccc1
Product: O=C(O)CC1=C=CC=CC1
Reaction energy: 315 ± 2 kJ/mol
Barrier: 459 ± 2 kJ/mol

---

Reactant: O=C(O)Cc1ccncc1
Product: C=C1C=CN=CC1.O=C=O
Reaction energy: 103 ± 3 kJ/mol
Barrier: 235 ± 3 kJ/mol

Reactant: O=C(O)Cc1ccncc1
Product: OC(O)=Cc1ccncc1
Reaction energy: 86 ± 3 kJ/mol
Barrier: 302 ± 3 kJ/mol

Reactant: O=C(O)Cc1ccncc1
Product: Cc1ccncc1.O=C=O
Reaction energy: -29 ± 3 kJ/mol
Barrier: 311 ± 3 kJ/mol

Reactant: O=C(O)Cc1ccncc1
Product: O[C@@H]1C=C2C=CN=C[C@@H]2O1
Reaction energy: 210 ± 3 kJ/mol
Barrier: 396 ± 3 kJ/mol

Reactant: O=C(O)Cc1ccncc1
Product: O=C1C[C@@H]2C=CN=C[C@H]2O1
Reaction energy: 139 ± 3 kJ/mol
Barrier: 399 ± 3 kJ/mol

---

Reactant: C[Si](C)(C)CC(=O)O
Product: C=C(O)O[Si](C)(C)C
Reaction energy: 13 ± 2 kJ/mol
Barrier: 160 ± 2 kJ/mol

Reactant: C[Si](C)(C)CC(=O)O
Product: C[Si](C)(C)C=C(O)O
Reaction energy: 102 ± 2 kJ/mol
Barrier: 287 ± 2 kJ/mol

Reactant: C[Si](C)(C)CC(=O)O
Product: C[Si](C)(C)C=C=O.O
Reaction energy: 127 ± 2 kJ/mol
Barrier: 313 ± 2 kJ/mol

Reactant: C[Si](C)(C)CC(=O)O
Product: C=[Si](C)C.CC(=O)O
Reaction energy: 230 ± 2 kJ/mol
Barrier: 383 ± 2 kJ/mol

---

Reactant: O=C(O)CC(=O)O
Product: C=C(O)O.O=C=O
Reaction energy: 76 ± 1 kJ/mol
Barrier: 137 ± 1 kJ/mol

Reactant: O=C(O)CC(=O)O
Product: C=C=O.O.O=C=O
Reaction energy: 120 ± 1 kJ/mol
Barrier: 205 ± 1 kJ/mol

Reactant: O=C(O)CC(=O)O
Product: O=C(O)C=C(O)O
Reaction energy: 27 ± 1 kJ/mol
Barrier: 278 ± 1 kJ/mol

Reactant: O=C(O)CC(=O)O
Product: C=C(O)OC(=O)O
Reaction energy: 103 ± 1 kJ/mol
Barrier: 301 ± 1 kJ/mol

Reactant: O=C(O)CC(=O)O
Product: O.O=C=CC(=O)O
Reaction energy: 128 ± 1 kJ/mol
Barrier: 305 ± 1 kJ/mol

Reactant: O=C(O)CC(=O)O
Product: CC(=O)O.O=C=O
Reaction energy: -37 ± 1 kJ/mol
Barrier: 310 ± 1 kJ/mol

---

Reactant: Cc1ccc(CC(=O)O)cc1
Product: Cc1ccc(C=C(O)O)cc1
Reaction energy: 90 ± 2 kJ/mol
Barrier: 296 ± 2 kJ/mol

Reactant: Cc1ccc(CC(=O)O)cc1
Product: Cc1ccc(C)cc1.O=C=O
Reaction energy: -25 ± 2 kJ/mol
Barrier: 312 ± 2 kJ/mol

Reactant: Cc1ccc(CC(=O)O)cc1
Product: CC1=CC=C2CC(=O)OC2C1
Reaction energy: 103 ± 2 kJ/mol
Barrier: 331 ± 2 kJ/mol

Reactant: Cc1ccc(CC(=O)O)cc1
Product: Cc1ccc(C=C=O)cc1.O
Reaction energy: 143 ± 2 kJ/mol
Barrier: 342 ± 2 kJ/mol

---

Reactant: Nc1ccc(CC(=O)O)cc1
Product: C=C1C=CC(N)=CC1.O=C=O
Reaction energy: 107 ± 3 kJ/mol
Barrier: 233 ± 3 kJ/mol

Reactant: Nc1ccc(CC(=O)O)cc1
Product: NC1=C[C@@H]2OC(=O)C[C@H]2C=C1
Reaction energy: 131 ± 3 kJ/mol
Barrier: 290 ± 3 kJ/mol

Reactant: Nc1ccc(CC(=O)O)cc1
Product: NC1=CC=C2CC(=O)OC2C1
Reaction energy: 98 ± 3 kJ/mol
Barrier: 297 ± 4 kJ/mol

Reactant: Nc1ccc(CC(=O)O)cc1
Product: Cc1ccc(N)cc1.O=C=O
Reaction energy: -25 ± 3 kJ/mol
Barrier: 309 ± 3 kJ/mol

Reactant: Nc1ccc(CC(=O)O)cc1
Product: Nc1ccc(C=C=O)cc1.O
Reaction energy: 144 ± 3 kJ/mol
Barrier: 314 ± 3 kJ/mol

Reactant: Nc1ccc(CC(=O)O)cc1
Product: N=C1C=CC(CC(=O)O)=CC1
Reaction energy: 111 ± 3 kJ/mol
Barrier: 337 ± 3 kJ/mol

Reactant: Nc1ccc(CC(=O)O)cc1
Product: NC1=C[C@@H]2OC(O)=C[C@H]2C=C1
Reaction energy: 244 ± 3 kJ/mol
Barrier: 377 ± 3 kJ/mol

---

Reactant: O=C(O)Cc1ccco1
Product: C=C1CC=CO1.O=C=O
Reaction energy: 45 ± 2 kJ/mol
Barrier: 185 ± 2 kJ/mol

Reactant: O=C(O)Cc1ccco1
Product: C=C1C=CCO1.O=C=O
Reaction energy: 35 ± 2 kJ/mol
Barrier: 241 ± 2 kJ/mol

Reactant: O=C(O)Cc1ccco1
Product: OC(O)=Cc1ccco1
Reaction energy: 77 ± 2 kJ/mol
Barrier: 310 ± 2 kJ/mol

Reactant: O=C(O)Cc1ccco1
Product: O.O=C=Cc1ccco1
Reaction energy: 145 ± 2 kJ/mol
Barrier: 316 ± 2 kJ/mol

Reactant: O=C(O)Cc1ccco1
Product: Cc1ccco1.O=C=O
Reaction energy: -32 ± 2 kJ/mol
Barrier: 317 ± 2 kJ/mol

Reactant: O=C(O)Cc1ccco1
Product: O=C(O)C=C=C/C=C\O
Reaction energy: 137 ± 2 kJ/mol
Barrier: 354 ± 2 kJ/mol

---

Reactant: CN(C)CC(=O)O
Product: CN(C)C.O=C=O
Reaction energy: -19 ± 2 kJ/mol
Barrier: 283 ± 2 kJ/mol

Reactant: CN(C)CC(=O)O
Product: CNC.O=C1CO1
Reaction energy: 215 ± 2 kJ/mol
Barrier: 291 ± 2 kJ/mol

Reactant: CN(C)CC(=O)O
Product: C=C(O)O.C=NC
Reaction energy: 167 ± 2 kJ/mol
Barrier: 296 ± 2 kJ/mol

Reactant: CN(C)CC(=O)O
Product: CNCC(=O)OC
Reaction energy: 26 ± 2 kJ/mol
Barrier: 302 ± 2 kJ/mol

Reactant: CN(C)CC(=O)O
Product: CN(C)C=C(O)O
Reaction energy: 92 ± 2 kJ/mol
Barrier: 318 ± 2 kJ/mol

Reactant: CN(C)CC(=O)O
Product: CN(C)C=C=O.O
Reaction energy: 181 ± 2 kJ/mol
Barrier: 337 ± 2 kJ/mol

Reactant: CN(C)CC(=O)O
Product: C.C/N=C\C(=O)O
Reaction energy: 59 ± 2 kJ/mol
Barrier: 372 ± 9 kJ/mol

Reactant: CN(C)CC(=O)O
Product: CN1CC(O)(O)C1
Reaction energy: 117 ± 2 kJ/mol
Barrier: 386 ± 2 kJ/mol

---

Reactant: O=C(O)Cc1ccc(Cl)cc1
Product: C=C1C=CC(Cl)=CC1.O=C=O
Reaction energy: 107 ± 3 kJ/mol
Barrier: 240 ± 3 kJ/mol

Reactant: O=C(O)Cc1ccc(Cl)cc1
Product: Cc1ccc(Cl)cc1.O=C=O
Reaction energy: -27 ± 3 kJ/mol
Barrier: 314 ± 3 kJ/mol

Reactant: O=C(O)Cc1ccc(Cl)cc1
Product: Cl.O=C(O)Cc1cc#ccc1
Reaction energy: 337 ± 3 kJ/mol
Barrier: 437 ± 3 kJ/mol

---

Reactant: C=CC=C.O=C(O)CC(F)(F)F
Product: OC1(CC(F)(F)F)CC=CCO1
Reaction energy: -43 ± 4 kJ/mol
Barrier: 160 ± 4 kJ/mol

Reactant: C=CC=C.O=C(O)CC(F)(F)F
Product: C=CC(C)O/C(O)=C\C(F)(F)F
Reaction energy: 48 ± 4 kJ/mol
Barrier: 183 ± 4 kJ/mol

Reactant: C=CC=C.O=C(O)CC(F)(F)F
Product: C=CC(C)OC(=O)CC(F)(F)F
Reaction energy: -60 ± 4 kJ/mol
Barrier: 191 ± 4 kJ/mol

Reactant: C=CC=C.O=C(O)CC(F)(F)F
Product: C=CCCO/C(O)=C\C(F)(F)F
Reaction energy: 58 ± 4 kJ/mol
Barrier: 214 ± 4 kJ/mol

Reactant: C=CC=C.O=C(O)CC(F)(F)F
Product: C/C=C\CC(C(=O)O)C(F)(F)F
Reaction energy: -95 ± 4 kJ/mol
Barrier: 219 ± 4 kJ/mol

Reactant: C=CC=C.O=C(O)CC(F)(F)F
Product: C=CC(F)CC(F)(F)CC(=O)O
Reaction energy: -58 ± 4 kJ/mol
Barrier: 405 ± 4 kJ/mol

---

Reactant: C=CC=C.O=C(O)CCl
Product: C=CC(C)OC(=O)CCl
Reaction energy: -60 ± 3 kJ/mol
Barrier: 139 ± 3 kJ/mol

Reactant: C=CC=C.O=C(O)CCl
Product: OC1(CCl)CC=CCO1
Reaction energy: -56 ± 3 kJ/mol
Barrier: 150 ± 3 kJ/mol

Reactant: C=CC=C.O=C(O)CCl
Product: C=CCCOC(=O)CCl
Reaction energy: -50 ± 3 kJ/mol
Barrier: 159 ± 3 kJ/mol

Reactant: C=CC=C.O=C(O)CCl
Product: C=CC(C)O/C(O)=C\Cl
Reaction energy: 51 ± 3 kJ/mol
Barrier: 179 ± 3 kJ/mol

Reactant: C=CC=C.O=C(O)CCl
Product: C/C=C\COC(=O)CCl
Reaction energy: -51 ± 3 kJ/mol
Barrier: 187 ± 3 kJ/mol

Reactant: C=CC=C.O=C(O)CCl
Product: C=C[C@@H](C)[C@H](Cl)C(=O)O
Reaction energy: -96 ± 3 kJ/mol
Barrier: 202 ± 9 kJ/mol

Reactant: C=CC=C.O=C(O)CCl
Product: C=CCCO/C(O)=C\Cl
Reaction energy: 64 ± 3 kJ/mol
Barrier: 213 ± 3 kJ/mol

Reactant: C=CC=C.O=C(O)CCl
Product: C=CCCO/C(O)=C/Cl
Reaction energy: 43 ± 3 kJ/mol
Barrier: 214 ± 3 kJ/mol